[R]C=C with water (addition): computed barriers against R (gas phase, no zero-point energy; relative to separate molecules; closed-shell steps only; lowest routes found; ±0.5 kcal/mol)

R = tert-butyl: C=CC(C)(C)C.O → CC(C)(C)CCO

| R | barrier (kcal/mol) | reaction energy (kcal/mol) |
|---|---|---|
| carboxy | 46 | -14 |
| cyano | 52 | -13 |
| dihydroxyboryl | 53 | -12 |
| ethynyl | 56 | -12 |
| aminomethyl | 58 | -15 |
| 4-chlorophenyl | 58 | -11 |
| phenyl | 58 | -11 |
| tert-butyl | 60 | -11 |
| fluoro | 65 | -13 |
| amino | 65 | -9 |
| methoxy | 68 | -9 |